Isomers by computed energy, kcal/mol (electronic energies, gas phase; best shapes found; ±0.6 kcal/mol)

C/C(C#N)=C/C(C)C < C[C@@H]1C[C@@](C)(C#N)C1 < CC1(C)CC1(C)C#N < CC(=C=N)C=C(C)C < C/C=C/C(C)=C=NC
0, 6, 7, 26, 31

CC(S)N(C)NP < CC([S-])[NH+](C)NP < CC(S)[NH+](C)N[PH-]
0, 18, 39

C=C(C)C(C)(F)Cl < C/C(F)=C(/C)CCl < C/C(=C\Cl)C(C)F < C[C@H]1[C@@H](Cl)[C@]1(C)F
0, 1, 2, 12

CB1OCNCN1C#N < C=NCN(C#N)B(C)O < [C]1NCB2OCNCN12 < CBN(C#N)CNC=O < CBOCN/C=N/C#N
0, 10, 26, 30, 36

CC(C)=C(C)C(=N)F < CC1=C(F)NC1(C)C < C/C(F)=C1/NC1(C)C
0, 20, 32

C/N=C/[C@H]1CO[C@](C)(F)[C@@H]1C < CN/C=C1/CO[C@](C)(F)[C@@H]1C < C=N/C=C\COC(C)(F)CC < CN=C=C[C@@H](C)[C@@](C)(F)OC
0, 6, 23, 30